Isomers by computed energy, kJ/mol (electronic energies, gas phase; best shapes found; from a machine-learned potential)

isomer,energy
CCC(P)C(=N)Cl,0
N=C(Cl)CCCP,1 ± 2
N[C@]1(Cl)CC[C@@H]1P,31 ± 2

isomer,energy
CN1CC(Cl)CC1=O,0
C=CCN(C)C(=O)Cl,84 ± 2
CN1CC=CC1(O)Cl,103 ± 2
C=CCO/C(Cl)=N/C,171 ± 2

isomer,energy
CC1=N[C@H](C)C[C@H]1CN,0
CC(/C=C/N)=N/C(C)C,51 ± 3
C=CCC(CN)C(C)=N,77 ± 3
CC1=[NH+][C-](C)CC1CN,167 ± 3

isomer,energy
CC1=C(C)C(C)N(CCO)C1,0
C=C1CCN(CCO)CC1C,11 ± 3
C[C@H]1CN(CCO)[C@@H]2C[C@]12C,35 ± 3

isomer,energy
C=C(F)CNC=O,0
OC1C=C(F)CN1,39 ± 2
NC/C(F)=C\C=O,50 ± 2
C=NC(O)/C=C/F,112 ± 2
O[C@H]1[C@H]2NC[C@@]12F,204 ± 2

isomer,energy
[NH2+]=CCc1ccc(Cl)cc1,0
C=[NH+]Cc1ccc(Cl)cc1,48 ± 3
[NH2+]=C/C=C1/C=CC(Cl)=CC1,70 ± 3
ClC1=C[CH+][C@]23C[C@H]1N[C@H]2C3,214 ± 3
ClC1=C[C@H]2C3=C[C@@H]1[NH2+][C@@H]2C3,309 ± 3

isomer,energy
C=C1OCC2CN2C1=O,0
C=C1OC=CCOC1=N,11 ± 3
C=C1OCC2COC1=N2,156 ± 3
[C]1CN2[C]OCC2CO1,266 ± 3

isomer,energy
CO/C=C1/CC1=P,0
CO[C]C1=C(P)C1,204 ± 2
C=C([C]OC)C#[PH2],307 ± 2

isomer,energy
C[C@]12CC[C@H](C1)OC2,0
CCC(=CC=O)CC,36 ± 2
CCC1(C)C=COC1,46 ± 1
CC[C@]1(C)C[C@H]1C=O,60 ± 1
C[C@]12CC[C@H]1COC2,66 ± 1
C[C@H]1[C@@H]2COC[C@]12C,76 ± 1
CC[C@]1(C)[C@H]2CO[C@H]21,187 ± 1

isomer,energy
C[C@]1(CO)CC[C@](C)(O)C1=O,0
C=C1CC[C@](C)(O)[C@@]1(O)CO,53 ± 2
C[C@]1(O)CC[C@H]2COC[C@@]21O,69 ± 2
C=CCCC(C)(O)C(=O)CO,86 ± 2